Easiest reactions found, calculated (electronic energies, gas phase; reactants and products apart; closed-shell steps only; machine-learned potential)

Start: CC[C@@H]1[C@@H](C)[Si@H]1C
* C/C=C/[SiH](C)CC, activation energy 2.58 ± 0.09 eV; energy change -0.82 ± 0.02 eV

Start: S=C1N=CC2CN=CN2O1
* O=C1N=CC2CN(C=N2)S1, activation energy 0.97 ± 0.09 eV; energy change -1.38 ± 0.03 eV
* [O-][N+]1=CN=CC1CN=C=S, activation energy 2.51 ± 0.03 eV; energy change -0.16 ± 0.03 eV
* OC(=S)/N=C\C1C=NC=N1, activation energy 3.42 ± 0.03 eV; energy change -1.69 ± 0.03 eV

Start: C1=NCPC1.O=C1N=CCO1
* O=c1occn1[PH2]1CC=NC1, activation energy 1.35 ± 0.03 eV; energy change 0.29 ± 0.04 eV
* O=COC/C=N/P1CC=NC1, activation energy 3.23 ± 0.03 eV; energy change -0.41 ± 0.03 eV

Start: C=C=C=C1C[C@@]2(C)CO[C@@H]1C2
* CC#CC1=C2CC(C)(CO2)C1, activation energy 4.18 ± 0.02 eV; energy change 2.10 ± 0.02 eV

Start: CC1(Cl)CCCNO1
* CC1(Cl)CCC[NH+]1[O-], activation energy 2.57 ± 0.09 eV; energy change 0.73 ± 0.02 eV
* CC(=O)CCCNCl, activation energy 2.71 ± 0.09 eV; energy change -0.13 ± 0.02 eV
* CC(O)(Cl)CCC=N, activation energy 3.01 ± 0.09 eV; energy change -1.13 ± 0.02 eV
* C/C(Cl)=C/CCNO, activation energy 3.71 ± 0.02 eV; energy change 0.78 ± 0.03 eV
* C=CCC(C)(Cl)ON, activation energy 3.81 ± 0.03 eV; energy change 0.78 ± 0.02 eV
* C=NOC(C)(Cl)CC, activation energy 4.11 ± 0.09 eV; energy change 0.44 ± 0.03 eV

Start: C/N=C1/CN(O)C1Cl
* C/[NH+]=C1/CN([O-])C1Cl, activation energy 1.64 ± 0.03 eV; energy change 1.36 ± 0.02 eV
* C=NC1=CN(O)C1.Cl, activation energy 2.24 ± 0.03 eV; energy change 0.98 ± 0.02 eV
* C/N=C1/CN=C1Cl.O, activation energy 2.59 ± 0.02 eV; energy change -0.94 ± 0.02 eV

Start: CC1(Cl)C=NCO1
* Cc1cnco1.Cl, activation energy 1.38 ± 0.02 eV; energy change -0.05 ± 0.02 eV
* C=NC(Cl)C(C)=O, activation energy 1.41 ± 0.02 eV; energy change 0.39 ± 0.02 eV
* CC1=CNC(Cl)O1, activation energy 2.97 ± 0.02 eV; energy change 0.15 ± 0.02 eV
* ClCC1C=NCO1, activation energy 3.01 ± 0.02 eV; energy change 0.29 ± 0.02 eV
* [C-]#[N+]COC(C)Cl, activation energy 3.24 ± 0.02 eV; energy change 0.99 ± 0.02 eV
* C=C(Cl)/C=N\CO, activation energy 3.32 ± 0.02 eV; energy change 1.03 ± 0.02 eV
* C.Clc1cnco1, activation energy 3.40 ± 0.02 eV; energy change 0.44 ± 0.02 eV

Start: CCC([SiH3])NNCl
* CCC([SiH3])N=N.Cl, activation energy 0.26 ± 0.02 eV; energy change -0.40 ± 0.02 eV
* CC/C([SiH3])=[NH+]/[NH-].Cl, activation energy 0.70 ± 0.02 eV; energy change 0.13 ± 0.02 eV
* CC/C([SiH3])=N/N.Cl, activation energy 2.50 ± 0.02 eV; energy change -0.65 ± 0.02 eV
* CC/C=[NH+]\[N-]Cl.[SiH4], activation energy 2.51 ± 0.02 eV; energy change 1.54 ± 0.02 eV

Start: NC1=C[C@@H](N)[C@@H]1SCC(=O)Br
* N/C=C/C(N)=C/SCC(=O)Br, activation energy 0.90 ± 0.03 eV; energy change -0.56 ± 0.03 eV
* NC1=CC(N)C1.O=C(Br)C=S, activation energy 1.39 ± 0.03 eV; energy change 1.40 ± 0.03 eV
* N/C=C\C(N)=C/SCC(=O)Br, activation energy 1.90 ± 0.03 eV; energy change -0.43 ± 0.03 eV
* NC1=C[C@]2(N)[C@H]1SC[C@@]2(O)Br, activation energy 2.27 ± 0.03 eV; energy change -0.26 ± 0.03 eV
* NC1=C[C@@H](N)[C@@H]1S/C=C(/O)Br, activation energy 3.24 ± 0.03 eV; energy change 0.90 ± 0.03 eV
* N=C=CC(N)CSCC(=O)Br, activation energy 4.10 ± 0.03 eV; energy change 0.21 ± 0.03 eV

Start: C=C[C@@H](CC)[C@@H](N=C)OC
* C=CC(/C=N/C)CC.C=O, activation energy 2.01 ± 0.03 eV; energy change 0.45 ± 0.03 eV
* CCC1=CCCNC1OC, activation energy 2.31 ± 0.03 eV; energy change -0.88 ± 0.03 eV
* C=C.C=NC(/C=C/C)OC, activation energy 2.63 ± 0.03 eV; energy change 1.09 ± 0.03 eV
* C=C.C=NC(/C=C\C)OC, activation energy 2.69 ± 0.03 eV; energy change 1.16 ± 0.03 eV
* C/N=C\OC.C=C=CCC, activation energy 2.74 ± 0.03 eV; energy change 1.19 ± 0.03 eV

Start: C/C=C\C(C)F.C=C(N)CCCl
* CC[C@@H](CC(=N)CCCl)[C@H](C)F, activation energy 1.44 ± 0.04 eV; energy change -1.12 ± 0.04 eV
* C[C@@H](CC(=N)CCCl)C[C@H](C)F, activation energy 1.70 ± 0.04 eV; energy change -1.17 ± 0.04 eV
* C=C(CCCl)N[C@@H](CC)[C@@H](C)F, activation energy 2.84 ± 0.04 eV; energy change -0.86 ± 0.04 eV

Start: N=C1CSCS1.OCCNCF
* N[C@@]1([C@H](CO)NCF)CSCS1, activation energy 3.71 ± 0.04 eV; energy change -0.64 ± 0.04 eV